Computed reactions, easiest found (electronic energies, gas phase; products apart, ions in contact; from a machine-learned potential)

From C/C(O)=C(\C)OC(N)F
  C/C(O)=C(\C)OC=N.F   barrier 37.7 ± 0.6 kcal/mol, reaction energy 12.8 ± 0.6 kcal/mol  (loss of hydrogen fluoride)
  CC(=O)C(C)O.N=CF   barrier 51.3 ± 0.6 kcal/mol, reaction energy 8.1 ± 0.6 kcal/mol
  C/C([O-])=C(\C)O.[NH2+]=CF   barrier 58.4 ± 2.1 kcal/mol, reaction energy 54.6 ± 2.1 kcal/mol  (dissociation)
  C/C(O)=C(\C)O.N=CF   barrier 59.3 ± 0.7 kcal/mol, reaction energy 18.2 ± 0.6 kcal/mol

* * *

From C[C@@H]1CCN[C@@H]1Cl
  CC1C=NCC1.Cl   barrier 19.5 ± 0.5 kcal/mol, reaction energy 14.9 ± 0.5 kcal/mol  (loss of hydrogen chloride)
  CC1CC[NH2+][C-]1Cl   barrier 80.1 ± 0.5 kcal/mol, reaction energy 55.5 ± 0.5 kcal/mol  ([1,2] hydrogen shift)
  C=C[C@@H](C)[C@H](N)Cl   barrier 94.8 ± 0.5 kcal/mol, reaction energy 13.0 ± 0.5 kcal/mol
  C=NC(Cl)C(C)C   barrier 115.3 ± 0.5 kcal/mol, reaction energy 17.1 ± 0.5 kcal/mol